Computed reactions, easiest found (gas phase, no zero-point energy; products apart; closed-shell steps only; from a machine-learned potential)

CC(=O)NCOC(F)(F)F
* CC(=O)NCF.O=C(F)F, ΔE = 10.6 ± 0.7 kcal/mol; barrier 45.1 ± 0.7 kcal/mol
* C/C(O)=N\COC(F)(F)F, ΔE = 14.0 ± 0.7 kcal/mol; barrier 46.6 ± 0.7 kcal/mol  ([1,3] hydrogen shift)
* C=C(O)NCOC(F)(F)F, ΔE = 24.5 ± 0.7 kcal/mol; barrier 69.6 ± 0.7 kcal/mol  ([1,3] hydrogen shift)
* C.O=C=NCOC(F)(F)F, ΔE = 19.1 ± 0.7 kcal/mol; barrier 90.1 ± 0.7 kcal/mol  (loss of methane)
C#CCC(=O)NCC=O
* C#CCC(=O)N/C=C\O, ΔE = 2.9 ± 0.6 kcal/mol; barrier 37.5 ± 0.6 kcal/mol
* C#C/C=C1\NCC(O)O1, ΔE = 13.1 ± 0.6 kcal/mol; barrier 54.1 ± 0.6 kcal/mol
* C=C=C.O=C=NCC=O, ΔE = 19.9 ± 0.6 kcal/mol; barrier 60.4 ± 0.6 kcal/mol
* C#C/C=C(/O)NCC=O, ΔE = 20.1 ± 0.6 kcal/mol; barrier 61.8 ± 0.7 kcal/mol  ([1,3] hydrogen shift)
* C#C/C=C(/[O-])[NH2+]CC=O, ΔE = 34.5 ± 0.6 kcal/mol; barrier 73.8 ± 0.6 kcal/mol  ([1,3] hydrogen shift)
* O=CCNC(=O)C1C=C1, ΔE = 18.6 ± 0.6 kcal/mol; barrier 76.0 ± 0.6 kcal/mol
* C#CC.O=C=NCC=O, ΔE = 18.6 ± 0.6 kcal/mol; barrier 90.2 ± 0.6 kcal/mol
CNC(=O)COC(F)(F)F
* C/N=C(/O)COC(F)(F)F, ΔE = 17.4 ± 0.7 kcal/mol; barrier 52.1 ± 0.7 kcal/mol  ([1,3] hydrogen shift)
* CN/C(O)=C\OC(F)(F)F, ΔE = 27.7 ± 0.7 kcal/mol; barrier 64.6 ± 0.7 kcal/mol  ([1,3] hydrogen shift)
* CN=C=O.COC(F)(F)F, ΔE = 18.6 ± 0.7 kcal/mol; barrier 90.6 ± 0.7 kcal/mol
* CNC(F)(F)OCC(=O)F, ΔE = 10.2 ± 0.7 kcal/mol; barrier 93.0 ± 0.7 kcal/mol
C[Si](C)(C)CC(=O)NC[SiH3]
* C[Si](C)(C)CC1NC[SiH2]O1, ΔE = -12.3 ± 0.7 kcal/mol; barrier 48.4 ± 0.7 kcal/mol
* C[Si](C)(C)C/C(O)=N\C[SiH3], ΔE = 14.0 ± 0.7 kcal/mol; barrier 48.6 ± 0.7 kcal/mol  ([1,3] hydrogen shift)
* C[Si](C)(C)/C=C(\O)NC[SiH3], ΔE = 25.3 ± 0.7 kcal/mol; barrier 64.5 ± 0.7 kcal/mol  ([1,3] hydrogen shift)
* C[Si](C)(C)CC(=O)[NH2+]C[SiH2-], ΔE = 64.9 ± 0.7 kcal/mol; barrier 73.6 ± 0.7 kcal/mol  ([1,3] hydrogen shift)
* C=[SiH2].C[Si](C)(C)CC(=N)O, ΔE = 48.2 ± 0.7 kcal/mol; barrier 75.9 ± 0.7 kcal/mol
* C[Si](C)(C)C.O=C=NC[SiH3], ΔE = 21.7 ± 0.7 kcal/mol; barrier 85.5 ± 0.7 kcal/mol
CC(C)CC(=O)NCC(F)(F)F
* CC(C)C/C(O)=N\CC(F)(F)F, ΔE = 13.3 ± 0.8 kcal/mol; barrier 46.6 ± 0.8 kcal/mol  ([1,3] hydrogen shift)
* CC(C)/C=C(\O)NCC(F)(F)F, ΔE = 26.5 ± 0.8 kcal/mol; barrier 73.3 ± 0.8 kcal/mol  ([1,3] hydrogen shift)
* CC(C)CC(=O)NC=C(F)F.F, ΔE = 31.8 ± 0.8 kcal/mol; barrier 75.5 ± 0.8 kcal/mol  (loss of hydrogen fluoride)
* CC(C)C=C=O.NCC(F)(F)F, ΔE = 41.1 ± 0.8 kcal/mol; barrier 79.0 ± 0.8 kcal/mol
* CC(C)C.O=C=NCC(F)(F)F, ΔE = 20.9 ± 0.8 kcal/mol; barrier 86.2 ± 0.8 kcal/mol
C#CCCNC(=O)CN(C)C
* C#CCC[NH2+]/C([O-])=C/N(C)C, ΔE = 48.3 ± 0.8 kcal/mol; barrier 79.8 ± 0.8 kcal/mol  ([1,3] hydrogen shift)
* C#CC=C.CN(C)CC(N)=O, ΔE = 19.7 ± 0.8 kcal/mol; barrier 86.9 ± 0.8 kcal/mol
* C#CCCN=C=O.CN(C)C, ΔE = 21.6 ± 0.8 kcal/mol; barrier 99.3 ± 0.8 kcal/mol
CC(=O)NCC1CO1
* C/C(O)=N\CC1CO1, ΔE = 14.7 ± 0.6 kcal/mol; barrier 47.2 ± 0.6 kcal/mol  ([1,3] hydrogen shift)
* CC(=O)CNC(C)=O, ΔE = -29.3 ± 0.6 kcal/mol; barrier 59.3 ± 2.1 kcal/mol
* CC(=O)NCCC=O, ΔE = -23.6 ± 0.6 kcal/mol; barrier 63.7 ± 2.1 kcal/mol
* CC(=O)N/C=C\CO, ΔE = -14.1 ± 0.6 kcal/mol; barrier 63.9 ± 0.6 kcal/mol
* CC(=O)N/C=C/CO, ΔE = -12.7 ± 0.6 kcal/mol; barrier 64.7 ± 0.6 kcal/mol
* C.O=C=NCC1CO1, ΔE = 16.8 ± 0.6 kcal/mol; barrier 87.2 ± 0.6 kcal/mol  (loss of methane)
CC(=O)CNC(=O)CS(C)(=O)=O
* CC1(O)CNC(=O)C=S(C)(=O)O1, ΔE = 42.7 ± 0.8 kcal/mol; barrier 50.9 ± 0.8 kcal/mol
* C=C1CNC(O)(CS(C)(=O)=O)O1, ΔE = 24.2 ± 0.8 kcal/mol; barrier 55.6 ± 0.8 kcal/mol
* CC(=O)CN/C(O)=C/S(C)(=O)=O, ΔE = 13.8 ± 0.8 kcal/mol; barrier 58.3 ± 0.8 kcal/mol  ([1,3] hydrogen shift)
* CC(=O)CN/C(O)=C\S(C)(=O)=O, ΔE = 17.9 ± 0.8 kcal/mol; barrier 60.8 ± 0.8 kcal/mol  ([1,3] hydrogen shift)
* CC(=O)CNC(=O)C=S(C)(=O)O, ΔE = 38.1 ± 0.8 kcal/mol; barrier 61.0 ± 0.8 kcal/mol  ([1,3] hydrogen shift)
* C=S(=O)(O)CC(=O)NCC(C)=O, ΔE = 42.8 ± 0.8 kcal/mol; barrier 64.9 ± 0.8 kcal/mol  ([1,3] hydrogen shift)
* C=S(C)(=O)O.CC(=O)CN=C=O, ΔE = 65.3 ± 0.9 kcal/mol; barrier 67.3 ± 0.9 kcal/mol
* C/C(O)=C/NC(=O)CS(C)(=O)=O, ΔE = 8.0 ± 0.8 kcal/mol; barrier 71.2 ± 0.9 kcal/mol
CC(=O)CCC(=O)NCF
* CC1=CCC(O)(NCF)O1, ΔE = 21.8 ± 0.7 kcal/mol; barrier 44.3 ± 0.7 kcal/mol
* CC(=O)CC/C(O)=N\CF, ΔE = 15.2 ± 0.7 kcal/mol; barrier 48.1 ± 0.7 kcal/mol  ([1,3] hydrogen shift)
* C=NC(=O)CCC(C)=O.F, ΔE = 23.5 ± 0.7 kcal/mol; barrier 55.4 ± 0.7 kcal/mol  (loss of hydrogen fluoride)
* CC(=O)CC=C=O.NCF, ΔE = 39.9 ± 0.7 kcal/mol; barrier 79.7 ± 0.7 kcal/mol
* CCC(C)=O.O=C=NCF, ΔE = 22.4 ± 0.7 kcal/mol; barrier 88.5 ± 0.7 kcal/mol
* C.O=C=CCC(=O)NCF, ΔE = 30.5 ± 0.7 kcal/mol; barrier 90.7 ± 0.7 kcal/mol  (loss of methane)
* CCC(=O)N(CF)C(C)=O, ΔE = 0.1 ± 0.7 kcal/mol; barrier 91.7 ± 0.7 kcal/mol
COC(=O)CC(=O)NCC#N
* COC1(O)CC(=O)N1CC#N, ΔE = 28.1 ± 0.8 kcal/mol; barrier 52.1 ± 0.8 kcal/mol
* C=C(O)OC.N#CCN=C=O, ΔE = 47.1 ± 0.8 kcal/mol; barrier 55.8 ± 0.8 kcal/mol
* COC1(O)CC(=O)NC=C=N1, ΔE = 54.4 ± 0.8 kcal/mol; barrier 66.9 ± 0.8 kcal/mol
* N#CCNC1(O)COC(=O)C1, ΔE = 13.1 ± 0.8 kcal/mol; barrier 88.0 ± 0.8 kcal/mol
* COC(C)=O.N#CCN=C=O, ΔE = 21.1 ± 0.8 kcal/mol; barrier 88.2 ± 0.8 kcal/mol
* COC(=O)CC(=O)N1CC1=N, ΔE = 41.6 ± 0.8 kcal/mol; barrier 91.9 ± 0.8 kcal/mol
CCCNC(=O)CS
* CCC/N=C(/O)CS, ΔE = 15.5 ± 0.6 kcal/mol; barrier 48.2 ± 0.6 kcal/mol  ([1,3] hydrogen shift)
* CCCN/C(O)=C\S, ΔE = 21.7 ± 0.6 kcal/mol; barrier 61.2 ± 0.6 kcal/mol  ([1,3] hydrogen shift)
* C=CC.N=C(O)CS, ΔE = 31.8 ± 0.6 kcal/mol; barrier 64.4 ± 0.6 kcal/mol  (loss of propene)
* CCC[NH2+]/C([O-])=C\S, ΔE = 36.0 ± 0.6 kcal/mol; barrier 75.9 ± 0.6 kcal/mol  ([1,3] hydrogen shift)
* CCCN=C=O.CS, ΔE = 18.6 ± 0.6 kcal/mol; barrier 86.4 ± 0.6 kcal/mol  (loss of methanethiol)
* C=NC(=O)CS.CC, ΔE = 34.4 ± 0.6 kcal/mol; barrier 100.2 ± 0.6 kcal/mol  (loss of ethane)
CS(=O)(=O)CC(=O)NCc1ccncc1
* CS(=O)(O)=CC(=O)NCc1ccncc1, ΔE = 41.6 ± 1.1 kcal/mol; barrier 64.2 ± 1.1 kcal/mol  ([1,3] hydrogen shift)
* C=S(C)(=O)O.O=C=NCc1ccncc1, ΔE = 67.7 ± 1.1 kcal/mol; barrier 65.1 ± 1.1 kcal/mol
* C=S(=O)(O)CC(=O)NCc1ccncc1, ΔE = 44.4 ± 1.1 kcal/mol; barrier 66.7 ± 1.1 kcal/mol  ([1,3] hydrogen shift)
* CS(=O)(=O)CC(=O)N1CC12C=CN=CC2, ΔE = 51.9 ± 1.1 kcal/mol; barrier 80.1 ± 1.1 kcal/mol